Computed reactions, easiest found (electronic energies, gas phase; reactants and products apart; closed-shell steps only; ±0.6 kcal/mol)

# C#C/N=C/C(ON)=C(/C)O
→ C#CN/C=C(/ON)C(C)=O: Ea = 5.5 kcal/mol, ΔE = -3.1 kcal/mol


# CC1C2=C1SCC=N2
→ C=C/N=C1\C(=S)C1C: Ea = 15.4 kcal/mol, ΔE = 3.2 kcal/mol
→ C[C@H]1C2=NC=CS[C@H]21: Ea = 49.9 kcal/mol, ΔE = -17.7 kcal/mol
→ C=CC1=C=NCCS1: Ea = 52.1 kcal/mol, ΔE = -11.7 kcal/mol


# C[C@H]1C[C@@](C)(CO)CS1
→ C=CCC(C)(CO)CS: Ea = 72.1 kcal/mol, ΔE = 21.3 kcal/mol
→ C=O.C[C@@H]1CS[C@@H](C)C1: Ea = 93.3 kcal/mol, ΔE = 20.0 kcal/mol


# C/N=C/N(C)N.CC1=C(Br)C1C
→ C=C1[C@H](C)[C@@]1(Br)[C@H](NC)N(C)N: Ea = 29.9 kcal/mol, ΔE = -18.5 kcal/mol